Computed barriers for different R in [R]C(O)Cl (loss of hydrogen) (gas phase, no zero-point energy; products apart; closed-shell steps only; lowest routes found)

R = fluoromethyl: OC(Cl)CF → O=C(Cl)CF.[H][H]

| R | barrier (kcal/mol) | reaction energy (kcal/mol) |
|---|---|---|
| dimethylamino | 83.0 ± 0.4 | +10.8 ± 0.4 |
| silyl | 91.3 ± 0.3 | +17.2 ± 0.3 |
| chloromethyl | 92.1 ± 0.3 | +21.9 ± 0.3 |
| isopropyl | 89.0 ± 0.5 | +17.8 ± 0.4 |
| cyclobutyl | 90.4 ± 0.5 | +17.4 ± 0.5 |
| methoxymethyl | 92.6 ± 0.4 | +19.9 ± 0.4 |
| bromo | 91.6 ± 0.3 | +19.0 ± 0.3 |
| fluoro | 90.7 ± 0.3 | +19.9 ± 0.3 |
| difluoromethyl | 94.3 ± 0.4 | +25.7 ± 0.4 |
| trifluoromethyl | 96.5 ± 0.5 | +27.0 ± 0.5 |
| fluoromethyl | 92.0 ± 0.4 | +21.1 ± 0.3 |
| dimethylphosphino | 90.8 ± 0.4 | +16.0 ± 0.4 |
| aminomethyl | 92.6 ± 0.4 | +20.9 ± 0.3 |
| trimethylsilyl | 89.2 ± 0.5 | +15.2 ± 0.5 |
| methylthio | 87.8 ± 0.4 | +11.8 ± 0.3 |
| amino | 83.8 ± 0.3 | +8.5 ± 0.3 |
| cyano | 97.6 ± 0.4 | +24.0 ± 0.3 |
| isopropenyl | 90.8 ± 0.4 | +16.3 ± 0.4 |
| methoxy | 85.7 ± 0.4 | +11.8 ± 0.3 |
| formyl | 94.5 ± 0.4 | +25.5 ± 0.3 |
| cyclopropyl | 89.9 ± 0.4 | +15.4 ± 0.4 |
| methyl | 90.6 ± 0.3 | +18.0 ± 0.3 |
| H | 93.5 ± 0.2 | +21.3 ± 0.2 |
| 2-hydroxyethyl | 93.6 ± 0.4 | +17.4 ± 0.4 |
| vinyl | 89.6 ± 0.4 | +16.2 ± 0.3 |
| trifluoromethoxy | 93.0 ± 0.6 | +17.7 ± 0.6 |
| dihydroxyboryl | 90.1 ± 0.4 | +18.0 ± 0.4 |